Computed reactant, transition state and product (electronic energies, gas phase; ±0.6 kcal/mol)

CC(C)(C=N)C1=C(Br)N1 → CC(C)(C=N)C(Br)=C=N

Start (Å)
C 1.39 -0.26 -0.93
C -0.00 -0.01 -0.33
C -1.00 -1.04 -0.86
C -0.42 1.41 -0.65
N -1.44 1.66 -1.35
C 0.12 -0.12 1.14
C 0.21 0.21 2.37
Br 0.17 1.41 3.75
N 0.74 -1.15 2.12
H 1.32 -0.25 -2.02
H 2.10 0.51 -0.61
H 1.77 -1.23 -0.61
H -1.99 -0.87 -0.44
H -1.08 -0.96 -1.94
H -0.67 -2.04 -0.59
H 0.24 2.18 -0.24
H -1.55 2.66 -1.48
H 0.01 -1.81 2.37

Saddle point (Å), 14.0 kcal/mol above the start
C 1.09 -0.62 -0.92
C -0.26 -0.16 -0.34
C -1.42 -0.94 -0.94
C -0.37 1.34 -0.62
N -1.39 1.83 -1.20
C -0.27 -0.20 1.14
C 0.57 0.18 2.11
Br 0.01 1.26 3.59
N 1.69 -0.51 2.04
H 1.05 -0.51 -2.01
H 1.92 -0.05 -0.52
H 1.25 -1.67 -0.68
H -2.37 -0.58 -0.55
H -1.42 -0.83 -2.02
H -1.31 -1.99 -0.69
H 0.50 1.92 -0.29
H -1.27 2.83 -1.33
H 1.91 -0.99 2.92

Product (Å), -46.2 kcal/mol from the start
C 0.89 -0.57 -1.04
C -0.24 0.05 -0.21
C -1.58 -0.55 -0.62
C -0.21 1.55 -0.43
N -1.16 2.17 -1.00
C 0.03 -0.20 1.26
C 1.06 -0.86 1.73
Br -1.16 0.51 2.54
N 1.95 -1.60 2.16
H 0.68 -0.41 -2.10
H 1.85 -0.11 -0.81
H 0.95 -1.64 -0.86
H -2.40 -0.12 -0.04
H -1.78 -0.34 -1.67
H -1.56 -1.63 -0.47
H 0.71 2.03 -0.08
H -0.94 3.16 -1.07
H 2.82 -1.13 2.39

Bond lengths, start to saddle to product (Å; atoms in order): C6–N9 1.55, 2.18, 2.53; C7–Br8 1.83, 1.92, 2.74; C6–Br8 3.03, 2.87, 1.90